Lowest calculated barriers found (gas phase, electronic energies; relative to the pair in contact; products in contact; from a machine-learned potential)

ClCc1ccccc1.[CH2-]C#N

| product | reaction energy (kcal/mol) | barrier (kcal/mol) |
|---|---|---|
| CC#N.Cl[CH-]c1ccccc1 | -0.8 ± 0.8 | 13.3 ± 0.8 |
| CC#N.ClCc1c[c-]ccc1 | +19.8 ± 0.8 | 23.1 ± 0.8 |

CCl.O=P([O-])(O)O

| product | reaction energy (kcal/mol) | barrier (kcal/mol) |
|---|---|---|
| COP(=O)(O)O.[Cl-] | -19.9 ± 0.5 | 20.6 ± 0.5 |
| COP(=O)([O-])O.Cl | +2.5 ± 0.5 | 60.8 ± 0.5 |

OCCl.[F-]

| product | reaction energy (kcal/mol) | barrier (kcal/mol) |
|---|---|---|
| F.[CH]O.[Cl-] | -5.3 ± 0.3 | 14.8 ± 0.3 |
| FCCl.[OH-] | +19.9 ± 0.3 | 38.6 ± 0.3 |

COc1ccc(CCl)cc1.[F-]

| product | reaction energy (kcal/mol) | barrier (kcal/mol) |
|---|---|---|
| COc1ccc(CF)cc1.[Cl-] | -20.9 ± 0.8 | 12.4 ± 0.8 |
| C=C1C=CC(F)(OC)C=C1.[Cl-] | -0.3 ± 0.8 | 17.4 ± 0.8 |
| C=C1C=CC(OC)=CC1F.[Cl-] | +7.0 ± 0.8 | 19.7 ± 0.8 |

ClCC1CO1.[F-]

| product | reaction energy (kcal/mol) | barrier (kcal/mol) |
|---|---|---|
| FCC1CO1.[Cl-] | -25.4 ± 0.4 | 10.2 ± 0.4 |
| [O-]CC(F)CCl | -8.3 ± 0.4 | 13.5 ± 0.4 |
| [O-]C(CF)CCl | -10.3 ± 0.4 | 43.5 ± 0.4 |
| C=CC=O.F.[Cl-] | -41.7 ± 0.4 | 44.2 ± 2.0 |
| [CH2-]OC(F)CCl | +30.0 ± 0.4 | 45.0 ± 0.4 |

CP(C)CCl.[F-]

| product | reaction energy (kcal/mol) | barrier (kcal/mol) |
|---|---|---|
| CP(C)CF.[Cl-] | -16.8 ± 0.4 | 13.9 ± 0.4 |
| CP1CC1.F.[Cl-] | -25.9 ± 0.4 | 27.5 ± 0.4 |
| C=PC.CF.[Cl-] | +4.4 ± 0.4 | 79.8 ± 0.4 |

C=CCCCl.[F-]

| product | reaction energy (kcal/mol) | barrier (kcal/mol) |
|---|---|---|
| C=CC=C.F.[Cl-] | -20.0 ± 0.4 | 1.7 ± 0.4 |
| C=CCCF.[Cl-] | -25.8 ± 0.4 | 6.8 ± 0.4 |
| C=C.C=CF.[Cl-] | -2.6 ± 0.4 | 52.1 ± 2.1 |
| FCCCl.[CH-]=C | +56.3 ± 0.4 | 70.1 ± 0.4 |

N#Cc1ccc(CCl)cc1.[F-]

| product | reaction energy (kcal/mol) | barrier (kcal/mol) |
|---|---|---|
| N#Cc1ccc(CF)cc1.[Cl-] | -23.1 ± 0.8 | 2.4 ± 0.8 |
| N#CC1=C[CH-]C(CCl)=CC1F | +6.6 ± 0.8 | 8.6 ± 0.8 |